Calculated reactions, lowest barriers found (gas phase, no zero-point energy; reactants and products apart; closed-shell steps only)

# C/C(Cl)=C\OS
→ C[C@H](Cl)[C@@H]1OS1: Ea = 231 ± 2 kJ/mol, reaction energy -9 ± 2 kJ/mol
→ C=C=COS.Cl: Ea = 324 ± 2 kJ/mol, reaction energy +140 ± 2 kJ/mol

# Br.N=C=NCC1CCC1
→ N=C(Br)NCC1CCC1: Ea = 35 ± 3 kJ/mol, reaction energy -86 ± 3 kJ/mol

# CON1C=COC1Cl
→ C=O.ClC1N=CCO1: Ea = 98 ± 2 kJ/mol, reaction energy -119 ± 2 kJ/mol
→ CO[N+](/C=C\[O-])=C/Cl: Ea = 129 ± 2 kJ/mol, reaction energy +97 ± 2 kJ/mol
→ CO[C@H]1C=N[C@H](Cl)O1: Ea = 130 ± 9 kJ/mol, reaction energy -182 ± 2 kJ/mol